Calculated reactions (gas phase, electronic energies; machine-learned potential, ±0.6 kcal/mol)

CC(C)[CH2:1][C:2](C)(CF)[Cl:3]>>CC(C)/[CH:1]=[C:2](\C)CF.[ClH:3]
broken C1–H4, C2–Cl3; formed Cl3–H4
barrier 53 kcal/mol

CC(C)C[C:1](CF)([CH3:2])[Cl:3]>>CC(C)C[C:1](CF)=[CH2:2].[ClH:3]
broken C1–Cl3, C2–H4; formed Cl3–H4
barrier 53 kcal/mol

CC(C)C[C:1](C)([Cl:2])[CH2:3]F>>CC(C)C/[C:1](C)=[CH:3]/F.[ClH:2]
broken C1–Cl2, C3–H4; formed Cl2–H4
barrier 54 kcal/mol

CC(C)C[C:1](CF)([CH3:2])[Cl:3]>>CC(C)C[CH:1](CF)[CH2:2][Cl:3]
broken C1–Cl3, C2–H4; formed C1–H4, C2–Cl3
barrier 73 kcal/mol

CC(CC(C)(Cl)[CH2:2][F:3])[CH3:1]>>C[C@H]1C[C@@](C)(Cl)[CH2:2][CH2:1]1.[FH:3]
broken C1–H4, C2–F3; formed C1–C2, F3–H4
barrier 87 kcal/mol